[1,4] hydrogen shift: 12 computed examples (electronic energies, gas phase; closed-shell steps only)

(barrier, reaction energy; kJ/mol)
- S/C=C1/CCNC=N1 → [S-]/C=C1/CCNC=[NH+]1: 60 ± 2, 41 ± 2
- CNP1C(O)=NCC1CO → C[NH2+]P1C([O-])=NCC1CO: 96 ± 3, 95 ± 3
- CC1=C(Br)N(C)C(S)N1 → CC1=[NH+][C@@H]([S-])N(C)[C@@H]1Br: 129 ± 3, 23 ± 3
- C=C(C)C(=N)C(C)[SiH3] → C=C(C)C(=[NH2+])C(C)[SiH2-]: 189 ± 2, 120 ± 3
- BCC(C)(C)CC=C=O → [BH2-]=CC(C)(C)CCC#[O+]: 199 ± 9, 196 ± 9
- CCP(Br)C=C=O → C/C=P(\Br)=C/C=O: 225 ± 2, 160 ± 2
- CCN(S)C#N → CCN([S-])C#[NH+]: 247 ± 2, 98 ± 2
- CC(Cl)C(N)=C(O)O → CC(Cl)/C([NH3+])=C(/[O-])O: 283 ± 9, 36 ± 2
- C=C1C[C@@H](N)[C@H](C)O1 → CC1=[O+][C-](C)C(N)C1: 341 ± 3, 191 ± 2
- O=C1NC[SiH2]C1=O → [O-]C1=C(O)[SiH2]C=[NH+]1: 357 ± 9, 137 ± 2
- CO/C(C)=C\SCSC → C=[O+][C-](C)CSCSC: 372 ± 9, 180 ± 3
- CB1CCC(=O)N1C → C[B-]1=CCC(O)=[N+]1C: 455 ± 2, 213 ± 2